Calculated reactions and barriers (gas phase, no zero-point energy; products apart)

reactant: FC(F)C(=[CH2:1])[CH2:2][O:3]/C=[CH:4]/C(F)(F)F
product: FC(F)C([CH2:1][CH:4](C=[O:3])C(F)(F)F)=[CH2:2]
bonds: broken C2–O3; formed C1–C4
reaction energy: -63 ± 4 kJ/mol
barrier: 133 ± 4 kJ/mol

reactant: FC(F)C(=[CH2:1])[CH2:2][O:3]/[CH:4]=C/C(F)(F)F
product: FC(F)(F)C=[C:4]=[O:3].FC(F)C([CH3:1])=[CH2:2]
bonds: broken C2–O3, C4–H5; formed C1–H5
reaction energy: +23 ± 4 kJ/mol
barrier: 207 ± 4 kJ/mol

reactant: FC(F)C(CO/[CH:2]=[CH:3]/C(F)(F)F)=[CH2:1]
product: FC(F)C1=[CH:1][CH:2]([CH2:3]C(F)(F)F)OC1
bonds: broken C1–H4; formed C1–C2, C3–H4
reaction energy: -77 ± 4 kJ/mol
barrier: 376 ± 4 kJ/mol

* * *

reactant: Br/[CH:4]=C/[O:3][CH2:2]C=[CH2:1]
product: Br[CH:4](C=[O:3])[CH2:1]C=[CH2:2]
bonds: broken C2–O3; formed C1–C4
reaction energy: -85 ± 2 kJ/mol
barrier: 140 ± 2 kJ/mol

* * *

reactant: O=C(C1CO[CH:1]=[CH:2]1)[OH:3]
product: O=C1[C@H]2CO[C@H:1]([CH2:2]2)[O:3]1
bonds: broken O3–H4; formed C1–O3, C2–H4
reaction energy: -16 ± 1 kJ/mol
barrier: 197 ± 1 kJ/mol

reactant: O=[C:3]([CH:2]1C=[CH:1]OC1)[OH:4]
product: C1=[CH:2]CO[CH2:1]1.O=[C:3]=[O:4]
bonds: broken C2–C3, O4–H5; formed C1–H5
reaction energy: -4 ± 1 kJ/mol
barrier: 237 ± 1 kJ/mol

reactant: O=C(O)[CH:2]1C=C[O:1][CH2:3]1
product: O=C(O)/[C:2](=C/C=[O:1])[CH3:3]
bonds: broken O1–C3, C2–H4; formed C3–H4
reaction energy: -12 ± 1 kJ/mol
barrier: 284 ± 1 kJ/mol

reactant: OC([CH:1]1C=COC1)=[O:2]
product: OC(=[C:1]1C=COC1)[OH:2]
bonds: broken C1–H3; formed O2–H3
reaction energy: +94 ± 1 kJ/mol
barrier: 315 ± 1 kJ/mol

reactant: O=[C:2]([CH:1]1C=COC1)[OH:3]
product: C1=C[CH2:1]CO1.O=[C:2]=[O:3]
bonds: broken C1–C2, O3–H4; formed C1–H4
reaction energy: -18 ± 1 kJ/mol
barrier: 317 ± 1 kJ/mol

* * *

reactant: CC(C)(C)/[CH:4]=C/[O:3][CH2:2]C(C(F)F)=[CH2:1]
product: CC(C)(C)[CH:4](C=[O:3])[CH2:1]C(C(F)F)=[CH2:2]
bonds: broken C2–O3; formed C1–C4
reaction energy: -66 ± 4 kJ/mol
barrier: 129 ± 4 kJ/mol